Isomers, calculated energies in kJ/mol (gas phase, no zero-point energy; best shapes found)

ClC1C[SiH2]S1  0
C=C(Cl)S[SiH3]  63 ± 1
[SiH3]CC(=S)Cl  86 ± 1
[SiH3]/C=C(\S)Cl  116 ± 1
SC1(Cl)C[SiH2]1  160 ± 1

---

NNC(N)OC=O  0
N[C@@H]1NN[C@@H](O)O1  15 ± 2
NN[C@@H]1N[C@@H](O)O1  105 ± 2

---

CC(=O)C(C)NC(C)(C)F  0
C=C(O)C(C)NC(C)(C)F  51 ± 3
C[C@@H]1N(C(C)(C)F)[C@@]1(C)O  78 ± 3
C=C(O)[C@@H](C)NC[C@@H](C)F  79 ± 3

---

BrC1=CCC2(CCCO2)C[SiH2]1  0
O=CCCC1CC=C(Br)[SiH2]C1  14 ± 3
OCCCC1=CC=C(Br)[SiH2]C1  41 ± 3
CCCOC1=C[SiH2]C(Br)=CC1  41 ± 3
C=CC(Br)[SiH2]/C=C1/CCCO1  64 ± 3
C=CC(Br)[SiH2]/C=C1\CCCO1  65 ± 3
OCCC[C@@]12CC=C(Br)[Si@@H]1C2  126 ± 3

---

Cc1cc(S)co1  0
CC1=CC(=S)CO1  4 ± 2
CC(=O)/C=C1\CS1  75 ± 2
CC1=[O+]C=C([S-])C1  169 ± 2
CC1=C=C(S)CO1  236 ± 2
C=C1C=C([S-])C[OH+]1  263 ± 2

---

N/C=C\COC=O  0
O=CN/C=C\CO  6 ± 2
N=CCCOC=O  10 ± 2
OC1NC=CCO1  34 ± 2
O/C=N/C=C\CO  59 ± 2
O/C=N\C=C/CO  65 ± 2

---

CC(=O)C#CN=O  0
ON=C=C=C1CO1  86 ± 2
C1=C=NOCOC=1  95 ± 2
O=NC#CC1CO1  113 ± 2
O=NC1=C=CCO1  135 ± 9

---

CC(=O)N(N)CON  0
C=C(O)N(N)CON  111 ± 2
CC1(O)NN1CON  130 ± 2

---

C=C1CCOC(=S)C1=C  0
C=CC1=C(C(O)=S)CC1  17 ± 3
C=CC1=C(C(=O)S)CC1  18 ± 3
S=C1OCCC2=C1CC2  28 ± 3
O=CCC1CCC1=C=S  87 ± 3
SC1=C2CCC2=CCO1  87 ± 3
OC/C=C1/CCC1=C=S  122 ± 3
C1CC23CC[C-]4[S+]2C43O1  235 ± 3

---

C/C(S)=C(/C)C(=O)F  0
CO/C(F)=C\C(C)=S  127 ± 2
CO/C(F)=C/C(C)=S  128 ± 2
COC(F)=C=C(C)S  216 ± 2